Calculated barriers (electronic energies, gas phase; relative to separate molecules; closed-shell steps only)

reaction, barrier (kJ/mol)
CC1(C)C=NC(Cl)=CC1Cl -> CC1(C)C=CC(Cl)=NC1Cl | 118 ± 3
CC1(C)C=NC(Cl)=CC1Cl -> CC1(C)CN=C(Cl)C=C1Cl | 176 ± 3
CC1(C)C=NC(Cl)=CC1Cl -> CC1=CN=C(Cl)[C@@H](C)[C@@H]1Cl | 234 ± 3
CC1(C)C=NC(Cl)=CC1Cl -> C[C@@]12C[C@@H]1N=C(Cl)C[C@H]2Cl | 249 ± 3
CC1(C)C=NC(Cl)=CC1Cl -> CC1(C)C=C=C(Cl)N=C1.Cl | 252 ± 3
CC1(C)C=NC(Cl)=CC1Cl -> CC(C)=C/N=C(Cl)\C=C/Cl | 264 ± 3
CC1(C)C=NC(Cl)=CC1Cl -> CC1(C)[C@@H]2N=C(Cl)C[C@@]21Cl | 272 ± 3
CC1(C)C=NC(Cl)=CC1Cl -> CC1(C)C(Cl)=C[C@@]2(Cl)N[C@@H]12 | 354 ± 3
C=C1CCNCC1(N)Cl -> C=C1CCNCC1=N.Cl | 116 ± 3
C=C1CCNCC1(N)Cl -> CC1(Cl)CCNCC1=N | 232 ± 3
C=C1CCNCC1(N)Cl -> C=NCC/C(C)=C(/N)Cl | 272 ± 3
C=C1CCNCC1(N)Cl -> C=NCC/C(C)=C(\N)Cl | 276 ± 3
C=C1CCNCC1(N)Cl -> C=C1[CH-]C[NH2+]CC1(N)Cl | 314 ± 3
C=C1CCNCC1(N)Cl -> C=CCCNCC(=N)Cl | 440 ± 3
C=CC(C)(CN)C(=O)O -> C=CC(C)=C(O)O.C=N | 189 ± 3
C=CC(C)(CN)C(=O)O -> C/C=C(/C)CN.O=C=O | 195 ± 3
C=CC(C)(CN)C(=O)O -> C=CC1(C)CNC1=O.O | 256 ± 3
C=CC(C)(CN)C(=O)O -> C[C@@H]1NC[C@@]1(C)C(=O)O | 312 ± 3
C=CC(C)(CN)C(=O)O -> C=CC(C)CN.O=C=O | 322 ± 3
C=CC(C)(CN)C(=O)O -> CC1(CN)CCOC1=O | 346 ± 3
C=CC(C)(CN)C(=O)O -> C[C@@H]1C[C@@]1(CN)C(=O)O | 350 ± 9
C=CC(C)(CN)C(=O)O -> C=CC(C)C(=O)O.C=N | 403 ± 3
CC(O)/C=N/O.OB1NCC1Br -> CC(/C=N/O)OB(O)NCCBr | 137 ± 4
CC(O)/C=N/O.OB1NCC1Br -> CC(O)/C=N/O.O=BNCCBr | 182 ± 4
CC(O)/C=N/O.OB1NCC1Br -> C[C@@H](O)[C@@H](NO)N1C[C@@H](Br)B1O | 248 ± 4
CCC1=COO1.COCl -> C/C=C1\OOC1OC.Cl | 122 ± 9
CNSC1C=CC1 -> C=C/C=C/SNC | 120 ± 2
CNSC1C=CC1 -> C=C/C=C\SNC | 147 ± 2
CNSC1C=CC1 -> C1=CCC1.CN=S | 181 ± 2
CNSC1C=CC1 -> CN1S[C@@H]2CC[C@@H]21 | 277 ± 2
CNSC1C=CC1 -> C1=CC=C1.CNS | 313 ± 9
CNSC1C=CC1 -> CN1S[C@H]2C[C@@H]1C2 | 367 ± 2
CNSC1C=CC1 -> C1C[C@@H]2SNC[C@H]12 | 377 ± 2
C[C@@H]1CC[C@H](C)[C@@]1(C)O -> C=C1[C@H](C)CC[C@@H]1C.O | 277 ± 2
C[C@@H]1CC[C@H](C)[C@@]1(C)O -> CCCCC(C)C(C)=O | 342 ± 2
C[C@@H]1CC[C@H](C)[C@@]1(C)O -> C.C[C@@H]1CC[C@H](C)C1=O | 352 ± 2
C[C@@H]1CC[C@H](C)[C@@]1(C)O -> CCCC/C(C)=C(\C)O | 501 ± 2
N=C1CN=C=C(CCF)C1F -> C=NC1=C(CCF)C(F)C1=N | 246 ± 9
N=C1CN=C=C(CCF)C1F -> C=CC1=C=NCC(=N)C1F.F | 276 ± 3
N=C1CN=C=C(CCF)C1F -> NC1=C(F)C(CCF)=C=NC1 | 316 ± 3
N=C1CN=C=C(CCF)C1F -> NC1=CN=C=C(CCF)C1F | 404 ± 3
N=C1CN=C=C(CCF)C1F -> CCF.N=C1C=NC#CC1F | 428 ± 3
C/C=C(/C(C)C)C(N)O -> C/C=C(\C=O)C(C)C.N | 169 ± 3
C/C=C(/C(C)C)C(N)O -> C/C=C(\C=N)C(C)C.O | 203 ± 3
C/C=C(/C(C)C)C(N)O -> C=C/C(=C\N)C(C)C.O | 247 ± 3
C/C=C(/C(C)C)C(N)O -> CC[C@@]1(C(C)C)O[C@@H]1N | 273 ± 3
C/C=C(/C(C)C)C(N)O -> C=C/C(=C/O)C(C)C.N | 300 ± 3
BrCCC1CN1.C=C1CNO1 -> C[C@@]1(N2C[C@H]2CCBr)CNO1 | 217 ± 3
ClN1CCS1.ONCCS -> Cl.ONCCSN1CCS1 | 122 ± 9
N=C=CCOS.NC1CN=C1F -> N#CCCO[S-].[NH3+]C1CN=C1F | 77 ± 4
N=C=CCOS.NC1CN=C1F -> N[C@@H]1CN[C@@]1(F)NC#CCOS | 154 ± 4
N=C=CCOS.NC1CN=C1F -> N=C(/C=C/OS)[C@@]1(F)NC[C@@H]1N | 173 ± 4
N=C=CCOS.NC1CN=C1F -> N=CC(COS)N1CC(N)=C1F | 198 ± 4